Ring opening, calculated (gas phase, electronic energies; ±0.6 kcal/mol)

(barrier, reaction energy; kcal/mol)
CSC1(N)CC(C)=C1C | C=C(C)/C(C)=C(/N)SC | 32.5 | -2.9
CC1=C=NNC=C1F | C/C(C#N)=C(\F)C=N | 3.9 | -55.5
CSC1=C(F)C1SC | CS[C]/C(F)=C/SC | 10.6 | -4.4
CC#C/C(F)=N/[SiH]1CO1 | C=[O+][SiH-]/N=C(\F)C#CC | 46.6 | 36.7
CCOCC1=CCC1=O | C=CC(=C=O)COCC | 31.5 | -1.6
CC1NC1=C=O | C/C=[NH+]/C#C[O-] | 34.5 | 3.5